Easiest reactions found, calculated (electronic energies, gas phase; products apart; machine-learned potential, ±2 kJ/mol)

reaction, barrier, reaction energy (kJ/mol)
C=C/C(C)=C/SS -> CC1=CCC1SS | 170 | 34
C=C/C(C)=C/SS -> C=CC(=C)C=S.S | 220 | 105
C=C/C(C)=C/SS -> C/C=C(/C)C1SS1 | 222 | -3
C=C/C(C)=C/SS -> C/C(C=S)=C/CS | 227 | 14
C=C/C(C)=C/SS -> C=CC(C)C=S=S | 249 | 49
C=C/C(C)=C/SS -> C=C=C(C)C=S.S | 311 | 140